[R]CC(N)=O with hydrogen fluoride (addition): calculated barriers for 10 substituents R (gas phase, no zero-point energy; relative to separate molecules; lowest routes found)

R = mercapto: F.NC(=O)CS → NC(O)(F)CS

| R | barrier (kJ/mol) | reaction energy (kJ/mol) |
|---|---|---|
| H | 108 ± 1 | +5 ± 1 |
| methoxymethyl | 91 ± 2 | +9 ± 2 |
| mercapto | 95 ± 2 | +5 ± 2 |
| dimethylphosphino | 97 ± 2 | +6 ± 2 |
| fluoro | 120 ± 2 | +10 ± 2 |
| hydroxy | 120 ± 2 | +7 ± 2 |
| bromo | 114 ± 2 | +7 ± 2 |
| trifluoromethoxy | 139 ± 3 | +8 ± 3 |
| dimethylamino | 96 ± 2 | +4 ± 2 |
| isopropyl | 113 ± 2 | +12 ± 2 |